Loss of formaldehyde, calculated (electronic energies, gas phase; products apart, ions in contact; closed-shell steps only)

barrier, reaction energy in kcal/mol
OCC1CSN(CCl)C1=S | C=O.S=C1CCSN1CCl | 97.0 ± 0.7 | +22.6 ± 0.7
CC/C(C)=C\NC=O | C/C=C(/C)C=N.C=O | 87.2 ± 0.6 | +39.2 ± 0.6
C=NC(Br)(OC)C1=CC1 | C/N=C(\Br)C1=CC1.C=O | 46.1 ± 0.6 | +6.0 ± 0.6
C=C1COC1OC | C=O.CC1=COC1 | 55.3 ± 0.3 | +18.3 ± 0.3
CC=C=C=C(CO)PC | C/C=C\C#CPC.C=O | 39.2 ± 0.6 | +8.0 ± 0.6
CC(=O)CC1CO1 | C=CC(C)=O.C=O | 76.1 ± 0.3 | +8.2 ± 0.3
C/C(=N\O)C(C)CO | C/C=C(\C)NO.C=O | 44.4 ± 0.6 | +36.4 ± 0.6
C/C=C(/Cl)SC(N)CO | C/C=C(/Cl)SCN.C=O | 95.6 ± 0.7 | +22.5 ± 0.6
CC(C)(C)C1CO1 | C=O.CC=C(C)C | 77.1 ± 0.3 | +8.6 ± 0.3
C=CC(C)(CC)N(C)CO | C=CC(C)(CC)NC.C=O | 38.0 ± 0.7 | +17.1 ± 0.7
Cn1[c-][n+](C)cc1CCO | C=C1CN(C)[C]N1C.C=O | 46.8 ± 0.7 | +33.6 ± 0.7
CC(=O)[SiH2]CCO | C=O.C[SiH2]C(C)=O | 91.2 ± 0.5 | +18.7 ± 0.5
NC1CSCO1 | C=O.NC1CS1 | 50.0 ± 0.4 | +30.5 ± 0.4
COC(C)C#CCCl | C=O.CC=C=CCCl | 47.7 ± 0.6 | +8.3 ± 0.6
C=[O+]CCN | C=O.CC=[NH2+] | 18.6 ± 0.4 | -33.4 ± 0.3
COC=C=CC(C)CO | C/C=C/C=C/OC.C=O | 41.7 ± 0.4 | +0.8 ± 0.4
OCC1CO1 | C=CO.C=O | 69.7 ± 0.2 | +6.3 ± 0.2
C#CC1(C)CSCO1 | C=O.CC1=C=CSC1 | 57.8 ± 0.6 | +48.4 ± 0.6